Calculated reaction path (gas phase, no zero-point energy; machine-learned potential, ±0.7 kcal/mol)

CO/C=C/N(C=O)C(C)=O → C=C(O)N(C=O)/C=C/OC ([1,3] hydrogen shift)

Start (Å)
C 2.991 -0.422 -0.501
O 2.100 -1.523 -0.566
C 0.842 -1.280 -0.168
C 0.346 -0.122 0.276
N -1.003 -0.070 0.736
C -1.370 -0.769 1.892
O -0.620 -1.488 2.501
C -1.970 0.725 0.097
C -1.508 1.434 -1.145
O -3.097 0.819 0.528
H 3.952 -0.789 -0.843
H 2.653 0.387 -1.152
H 3.074 -0.056 0.523
H 0.226 -2.166 -0.224
H 0.933 0.777 0.389
H -2.412 -0.588 2.160
H -0.698 2.125 -0.915
H -2.352 1.978 -1.553
H -1.129 0.720 -1.873

Saddle point (Å), 68.0 kcal/mol above the start
C 2.955 -0.626 -0.734
O 2.302 -1.733 -0.142
C 1.022 -1.551 0.247
C 0.355 -0.394 0.133
N -0.994 -0.172 0.535
C -1.773 -1.113 1.227
O -1.351 -2.169 1.616
C -1.571 1.022 0.223
C -1.195 1.998 -0.740
O -2.680 1.375 0.784
H 3.954 -0.963 -0.983
H 2.435 -0.310 -1.640
H 3.012 0.212 -0.036
H 0.599 -2.442 0.671
H 0.806 0.495 -0.272
H -2.800 -0.767 1.356
H -0.919 2.940 -0.274
H -2.587 2.154 -0.202
H -0.610 1.734 -1.611

Product (Å), 20.5 kcal/mol from the start
C 3.080 -0.686 -0.485
O 2.161 -1.763 -0.436
C 0.894 -1.441 -0.113
C 0.436 -0.222 0.185
N -0.912 -0.018 0.584
C -1.514 -0.814 1.548
O -0.973 -1.750 2.088
C -1.607 1.034 -0.022
C -1.247 1.611 -1.172
O -2.677 1.422 0.723
H 4.038 -1.115 -0.754
H 2.778 0.045 -1.237
H 3.153 -0.197 0.488
H 0.256 -2.311 -0.087
H 1.043 0.668 0.178
H -2.538 -0.505 1.760
H -1.793 2.466 -1.537
H -3.190 2.039 0.198
H -0.425 1.227 -1.751

Changing bonds at start, saddle and product (Å; atoms numbered as listed): C9-H18 1.08, 1.50, 2.42; O10-H18 2.50, 1.26, 0.96


C/C=C1\NC(C)OC1(C)C → C=CN/C(=C\C)C(C)(C)O

Start (Å)
C 1.862 -1.114 2.264
C 0.698 -1.263 1.334
C 0.289 -0.311 0.494
N 0.890 0.957 0.331
C 0.124 1.658 -0.692
C 0.979 2.447 -1.644
O -0.591 0.657 -1.400
C -0.901 -0.370 -0.447
C -1.016 -1.674 -1.205
C -2.201 -0.038 0.280
H 2.755 -1.613 1.880
H 2.103 -0.062 2.414
H 1.644 -1.553 3.235
H 0.163 -2.204 1.329
H 1.873 0.902 0.109
H -0.595 2.317 -0.193
H 0.353 2.922 -2.394
H 1.686 1.786 -2.144
H 1.524 3.220 -1.105
H -1.829 -1.608 -1.928
H -0.088 -1.887 -1.732
H -1.230 -2.494 -0.521
H -2.125 0.915 0.801
H -3.020 0.015 -0.436
H -2.420 -0.808 1.019

Saddle point (Å), 65.2 kcal/mol above the start
C 1.387 -0.850 2.666
C 0.265 -0.899 1.680
C 0.205 -0.216 0.539
N 1.271 0.650 0.109
C 0.859 1.863 -0.318
C 1.154 2.341 -1.614
O -0.986 1.068 -1.033
C -0.920 -0.229 -0.533
C -0.534 -1.230 -1.625
C -2.264 -0.616 0.073
H 1.951 -1.785 2.653
H 2.071 -0.035 2.441
H 1.007 -0.722 3.680
H -0.563 -1.559 1.904
H 1.893 0.200 -0.550
H 0.263 2.435 0.375
H 0.009 1.668 -1.762
H 1.941 1.831 -2.157
H 1.057 3.402 -1.796
H -1.266 -1.178 -2.431
H 0.443 -0.989 -2.047
H -0.503 -2.250 -1.237
H -2.539 0.098 0.848
H -3.019 -0.580 -0.711
H -2.258 -1.621 0.497

Product (Å), 16.2 kcal/mol from the start
C 1.126 -0.029 2.384
C -0.005 -0.375 1.464
C -0.079 -0.100 0.156
N 0.851 0.727 -0.515
C 1.406 1.870 0.033
C 2.490 2.502 -0.427
O -1.795 0.558 -1.386
C -1.193 -0.579 -0.761
C -0.623 -1.502 -1.840
C -2.320 -1.284 -0.035
H 1.348 -0.876 3.032
H 2.028 0.231 1.838
H 0.874 0.811 3.035
H -0.832 -0.915 1.902
H 1.317 0.343 -1.320
H 0.846 2.260 0.872
H -1.081 1.171 -1.588
H 3.065 2.117 -1.261
H 2.805 3.429 0.023
H -1.426 -1.805 -2.509
H 0.130 -0.997 -2.445
H -0.176 -2.391 -1.395
H -2.744 -0.640 0.733
H -3.100 -1.512 -0.759
H -1.983 -2.215 0.418

Changing bonds at start, saddle and product (Å; atoms numbered as listed): C5-O7 1.42, 2.13, 3.74; C6-H17 1.09, 1.34, 3.98; O7-H17 2.65, 1.37, 0.96